Loss of methanethiol: 10 computed examples (gas phase, no zero-point energy; closed-shell steps only)

barrier in kcal/mol
C=CN(C)C(C)(N)SC | C=CN(C)C(C)=N.CS | 33 ± 1
COC1(SC)CCN1 | COC1=NCC1.CS | 42 ± 1
CS[C@@H]1N[C@H](C)C[C@H]1O | CS.C[C@@H]1C[C@@H](O)C=N1 | 47 ± 1
CC=C=C(Cl)SSC | CC#CC(=S)Cl.CS | 51 ± 1
CSC(N)=C(C)C | CC(C)=C=N.CS | 63 ± 1
CS[C@@](C)([C@H](C)O)[C@@H](C)S | C=C([C@H](C)O)[C@@H](C)S.CS | 69 ± 2
CSCCCC(C)F | C=CCC(C)F.CS | 71 ± 1
CSCC(P)C(C)C | C=C(P)C(C)C.CS | 76 ± 1
CCC(C)(CS)CS | CC/C(C)=C\S.CS | 79 ± 1
CCC(C)(CS)CS | C/C=C(/C)CS.CS | 107 ± 1